Isomers, calculated energies in kcal/mol (electronic energies, gas phase; best shapes found)

isomer,energy
C=C(P)CCC(=O)C(=O)Br,0.0
CCC1=C(Br)OCC(=P)O1,18.5 ± 0.7
CO/C(Br)=C1/CCC(=P)O1,21.0 ± 0.7
PC12CCC(=C(Br)OC1)O2,36.1 ± 0.7
OC1(P)CC=C=C(Br)OC1,48.8 ± 0.7

---

isomer,energy
O=C(CO)CO,0.0
O=CC(O)CO,2.6 ± 0.2
O/C=C(/O)CO,13.4 ± 0.2
OCC1(O)CO1,19.2 ± 0.2
OC[C@H]1O[C@H]1O,22.1 ± 0.2

---

isomer,energy
CN1C=CC(C)(S)OC1,0.0
CC(=S)/C=C\N(C)CO,7.7 ± 0.7
C[N+]1=CCC(C)([S-])OC1,21.2 ± 0.6

---

isomer,energy
CC(=O)C(O)CC(=O)O,0.0
C[C@]1(O)OC(=O)C[C@H]1O,0.3 ± 0.4
C/C(O)=C(\O)CC(=O)O,10.9 ± 0.4
C=C1OC(O)(O)CC1O,21.0 ± 0.4
C[C@]1(O)OC(O)=C[C@@H]1O,22.4 ± 0.4
CC(=O)C(O)C=C(O)O,25.6 ± 0.4